Isomers, calculated energies in kcal/mol (gas phase, no zero-point energy; best shapes found; from a machine-learned potential)

isomer,energy
C=C(S)/C(O)=C(/N)C=O,0.0
C=C1S[C@]2(N)CO[C@]12O,19.5 ± 0.6
C=C(S)C1(O)OC=C1N,30.7 ± 0.6
CC(=[SH+])C1(O)OC=C1[NH-],65.9 ± 2.1

isomer,energy
C=CCC(C=O)CC,0.0
C=CCCCCC=O,0.4 ± 0.3
C1CO[C@H]2CC[C@@H]2C1,8.5 ± 0.3
C=CC[C@H]1CC[C@@H]1O,11.4 ± 0.3
C[C@@H]1C[C@H]2CC[C@@H]2O1,25.1 ± 0.3